Loss of carbon monoxide, calculated (gas phase, electronic energies; reactants and products apart; closed-shell steps only; machine-learned potential)

barrier, reaction energy in kJ/mol
CC1CBC(=O)O1 | CC1CBO1.[C-]#[O+] | 69 ± 2 | -42 ± 2
C1#[N+][CH-]CO1.CN=C(O)O | C=C=N.CNC(=O)O.[C-]#[O+] | 103 ± 4 | -216 ± 3
CN(N)B(C=O)CF | CN(N)BCF.[C-]#[O+] | 120 ± 2 | +3 ± 2
CC[C@@]1(Br)SC(=O)[C@@]1(O)S | CCC(S)(Br)C(O)=S.[C-]#[O+] | 156 ± 3 | +16 ± 3
CC[C@@]1(Br)SC(=O)[C@@]1(O)S | CCC(S)(Br)C(=O)S.[C-]#[O+] | 164 ± 3 | +9 ± 3
O=C/C(Br)=C1/CS1 | SCC#CBr.[C-]#[O+] | 251 ± 2 | +79 ± 2
C=CC1C(=C=O)C(=O)[BH-]2C[S+]21 | C=CC1=CC(=O)[BH-]2C[S+]21.[C-]#[O+] | 313 ± 3 | -1 ± 3
CO[C@@H]1CC[C@](C)(O)C1=O | COCCCC(C)=O.[C-]#[O+] | 328 ± 2 | +28 ± 2
C[C@@H]1C=C[C@@H](F)[C@@]1(C)C=O | C[C@@H]1[C@H](C)C=C[C@H]1F.[C-]#[O+] | 330 ± 3 | +1 ± 3
FC1=C[C]OC1 | C#CCF.[C-]#[O+] | 336 ± 3 | -85 ± 2